Loss of carbon monoxide, calculated (gas phase, no zero-point energy; products apart; closed-shell steps only)

reaction energy, barrier in kJ/mol
CC1CNCC1=C=O>>CC1C=CNC1.[C-]#[O+]  -16 ± 2  294 ± 2
NCOCC1CN1C=O>>NCOCC1CN1.[C-]#[O+]  31 ± 3  349 ± 3
CN(C)C1(Cl)CCC1=C=O>>CN(C)[C@]1(Cl)[C@@H]2C[C@@H]21.[C-]#[O+]  110 ± 3  352 ± 3
N#CCC1(C(=O)F)CC1>>N#CCC1(F)CC1.[C-]#[O+]  95 ± 3  427 ± 3
CC(=O)OCF>>COCF.[C-]#[O+]  105 ± 2  455 ± 2
O=C(F)[C@@H](F)[C@H]1COC=N1>>FC(F)C1COC=N1.[C-]#[O+]  36 ± 3  364 ± 3
CC(=O)OCOC(C)=O>>COCOC(C)=O.[C-]#[O+]  112 ± 2  498 ± 2
CC(=O)OCc1ccco1>>COCc1ccco1.[C-]#[O+]  123 ± 2  460 ± 2
CC(=O)OCc1ccc(Cl)cc1>>COCc1ccc(Cl)cc1.[C-]#[O+]  122 ± 4  462 ± 4
COC(C)=O>>COC.[C-]#[O+]  124 ± 1  461 ± 1
CCC1(C(=O)F)CCO1>>CCC1(F)CCO1.[C-]#[O+]  29 ± 3  303 ± 3
NC1(C(=S)C=O)CC1>>NC1([C]S)CC1.[C-]#[O+]  190 ± 2  248 ± 2